Calculated relative energies of isomers, kJ/mol (gas phase, electronic energies; best shapes found; from a machine-learned potential, ±1.6 kJ/mol)

O=CCc1ccccc1  0
O/C=C\c1ccccc1  20
O/C=C/c1ccccc1  24
O=CC=C1C=CCC=C1  98
O=C/C=C1/C=CC=CC1  106
O=C/C=C1\C=CC=CC1  115
C1=C[C@@H]2C=CO[C@@H]2C=C1  139
C1=CC2=CCOC2C=C1  139
C1=C[C@@H]2C=CO[C@H]2C=C1  175
O=C1CC12C=CCC=C2  219
O=CCC1=C=CC=CC1  317

C=CCc1ccc(OC)cc1  0
COc1ccc(C2CC2)cc1  21
C=C/C=C1/C=CC(OC)=CC1  96